Lowest calculated barriers found (gas phase, electronic energies; products apart; closed-shell steps only; from a machine-learned potential)

reactant: C=C=COC(F)(F)F
product: C#CCF.O=C(F)F
reaction energy: +0.49 ± 0.02 eV
barrier: 2.74 ± 0.02 eV

reactant: C=C=COC(F)(F)F
product: C=C=CF.O=C(F)F
reaction energy: +0.51 ± 0.02 eV
barrier: 3.12 ± 0.02 eV

reactant: C=C=COC(F)(F)F
product: FC(F)(F)OC1=CC1
reaction energy: +0.85 ± 0.02 eV
barrier: 3.43 ± 0.09 eV

reactant: C=C=COC(F)(F)F
product: FC1=CC1.O=C(F)F
reaction energy: +1.44 ± 0.02 eV
barrier: 3.51 ± 0.02 eV

reactant: C=C=COC(F)(F)F
product: C=C(C=O)C(F)(F)F
reaction energy: -1.09 ± 0.02 eV
barrier: 3.55 ± 0.02 eV

---

reactant: COc1ccc(C=C=C[N+](=O)[O-])cc1
product: COc1ccc(C=C=C=[N+]([O-])O)cc1
reaction energy: +1.20 ± 0.04 eV
barrier: 2.57 ± 0.04 eV

reactant: COc1ccc(C=C=C[N+](=O)[O-])cc1
product: COc1ccc(C=C=CON=O)cc1
reaction energy: +0.08 ± 0.04 eV
barrier: 2.58 ± 0.04 eV

---

reactant: Clc1ccc(C=C=CC2CCC2)cc1
product: ClC1=CC/C(=C\C#CC2CCC2)C=C1
reaction energy: +1.13 ± 0.04 eV
barrier: 2.76 ± 0.05 eV

reactant: Clc1ccc(C=C=CC2CCC2)cc1
product: ClC1=CC=C2[C@H]3[C@@H]1/C(=C/C1CCC1)[C@@H]23
reaction energy: +3.28 ± 0.05 eV
barrier: 4.83 ± 0.05 eV

---

reactant: NC=C=Cc1ccc(N)cc1
product: N/C=C1\C=C2C=CC(N)=CC21
reaction energy: +1.31 ± 0.03 eV
barrier: 2.16 ± 0.03 eV

reactant: NC=C=Cc1ccc(N)cc1
product: N=C/C=C\c1ccc(N)cc1
reaction energy: -0.69 ± 0.03 eV
barrier: 2.35 ± 0.03 eV

reactant: NC=C=Cc1ccc(N)cc1
product: N[C@H]1C2=C[C@@]23C=C[C@]1(N)C=C3
reaction energy: +3.10 ± 0.04 eV
barrier: 3.44 ± 0.04 eV

reactant: NC=C=Cc1ccc(N)cc1
product: N=C1C=CC(C=C=CN)=CC1
reaction energy: +1.14 ± 0.03 eV
barrier: 3.56 ± 0.03 eV

reactant: NC=C=Cc1ccc(N)cc1
product: N/C=C/C=C1\C=C=C(N)C=C1
reaction energy: +1.89 ± 0.09 eV
barrier: 5.56 ± 0.04 eV

---

reactant: C=C=CCl
product: C#CCCl
reaction energy: +0.04 ± 0.01 eV
barrier: 2.70 ± 0.01 eV

reactant: C=C=CCl
product: C=C[C]Cl
reaction energy: +1.76 ± 0.09 eV
barrier: 2.75 ± 0.01 eV

reactant: C=C=CCl
product: ClC1=CC1
reaction energy: +0.87 ± 0.01 eV
barrier: 3.10 ± 0.09 eV

---

reactant: COC=C=Cc1ccncc1
product: CO/C=C1/C=C2C=CN=CC21
reaction energy: +1.40 ± 0.03 eV
barrier: 2.34 ± 0.03 eV

reactant: COC=C=Cc1ccncc1
product: C#CCc1ccncc1.C=O
reaction energy: +0.66 ± 0.03 eV
barrier: 2.42 ± 0.03 eV

reactant: COC=C=Cc1ccncc1
product: CO[C]/C=C\c1ccncc1
reaction energy: +1.49 ± 0.03 eV
barrier: 2.62 ± 0.03 eV

---

reactant: NCC=C=CC(F)(F)F
product: C#CCC(F)(F)F.C=N
reaction energy: +0.99 ± 0.03 eV
barrier: 2.21 ± 0.03 eV

reactant: NCC=C=CC(F)(F)F
product: [NH3+]C[C-]=C=CC(F)(F)F
reaction energy: +2.25 ± 0.03 eV
barrier: 2.55 ± 0.03 eV

reactant: NCC=C=CC(F)(F)F
product: NC/C=C(\F)C=C(F)F
reaction energy: +0.11 ± 0.03 eV
barrier: 2.98 ± 0.03 eV

reactant: NCC=C=CC(F)(F)F
product: F.NCC#CC=C(F)F
reaction energy: +1.15 ± 0.03 eV
barrier: 3.37 ± 0.03 eV

reactant: NCC=C=CC(F)(F)F
product: F.NCC=C=C=C(F)F
reaction energy: +1.78 ± 0.03 eV
barrier: 3.59 ± 0.03 eV

---

reactant: NCC=C=CC=O
product: NCC#C/C=C\O
reaction energy: +0.20 ± 0.02 eV
barrier: 1.94 ± 0.02 eV

reactant: NCC=C=CC=O
product: NCC=C=C=CO
reaction energy: +0.81 ± 0.02 eV
barrier: 2.22 ± 0.02 eV

reactant: NCC=C=CC=O
product: C#C/C=C\OCN
reaction energy: +0.64 ± 0.02 eV
barrier: 2.43 ± 0.02 eV

reactant: NCC=C=CC=O
product: NC1C=C1/C=C\O
reaction energy: +0.91 ± 0.02 eV
barrier: 2.54 ± 0.02 eV

reactant: NCC=C=CC=O
product: N/C=C/C1=CC1O
reaction energy: +0.77 ± 0.02 eV
barrier: 2.60 ± 0.02 eV